Calculated relative energies of isomers, eV (gas phase, no zero-point energy; best shapes found; ±0.02 eV)

SC1=CCCS1  0.00
C=CCC(=S)S  0.56
CCC1SC1=S  0.57
S=C(S)C1CC1  0.62
C=CC=C(S)S  0.68
C1CC1C1SS1  0.84
S[C@]12CC[C@H]1S2  1.02
SC(S)=C1CC1  1.54
SC1(S)[C@H]2C[C@H]21  1.99

---

COC(=C=O)CC1=N[SiH2]1  0.00
COC1=C([O-])[N+]2=C(C1)[SiH2]2  0.31
COC(=C=O)CC#[N+][SiH2-]  0.57
COC1(C#[O+])CC(=N)[SiH-]1  0.67

---

S=C1C[C@H]2CC[C@@H]1C2  0.00
SC1=C[C@H]2CC[C@@H]1C2  0.34
C1C[C@@H]2C[C@H]1[C@@H]1S[C@H]21  0.38
C=C[C@@H]1CC=C[C@H]1S  0.83
S=C=CC1CCCC1  0.86

---

CCC/N=C/NN  0.00
CCC(N)/C=N/N  0.01
CC[C@H]1N[C@H]1NN  0.86

---

O=C1CC(O)N(O)O1  0.00
O=CCC(O)ON=O  0.52
O=CCC(O)[N+](=O)[O-]  0.53
[O-][N+]1=C(O)CC(O)O1  0.78
O=CC/C(O)=[N+](/[O-])O  0.99

---

C[S+]1[BH-]2C(=O)C(=C=S)CC21  0.00
C=C1C(=S)C(=O)[BH-]2C1[S+]2C  0.08
C#CC(=S)C(=O)B(C)SC  0.32
C#CC(=S)C(=O)CBSC  0.52
C#CC(=S)C(=O)[BH-]1C[S+]1C  1.42